Calculated reaction path (gas phase, no zero-point energy; from a machine-learned potential, ±4 kJ/mol)

NC(O)(CCO)COC(F)(F)F → N.O=C(CCO)COC(F)(F)F (loss of ammonia)

22
reactant, positions in Å
C 0.7 -0.1 0.8
O 0.4 -0.0 2.2
N 2.1 0.1 0.6
C 0.0 1.1 0.2
C 0.2 -1.4 0.3
C -1.3 -1.6 0.5
O -1.7 -2.9 0.1
O 0.2 1.1 -1.2
C -0.3 2.1 -1.9
F 0.1 3.3 -1.6
F -0.1 1.9 -3.2
F -1.7 2.1 -1.8
H 1.1 0.6 2.6
H 2.3 0.4 -0.3
H 2.6 -0.8 0.8
H 0.5 2.1 0.6
H -1.0 1.1 0.4
H 0.7 -2.2 0.8
H 0.4 -1.4 -0.8
H -1.9 -0.9 -0.0
H -1.6 -1.5 1.6
H -1.6 -3.0 -0.8

22
transition state, 166 kJ/mol above the reactant
C 0.5 -0.0 0.9
O 0.4 0.2 2.2
N 2.1 0.1 0.9
C -0.1 1.2 0.1
C 0.1 -1.4 0.3
C -1.4 -1.6 0.6
O -1.7 -3.0 0.2
O 0.2 1.0 -1.3
C -0.3 2.0 -2.1
F 0.1 3.2 -1.7
F 0.1 1.7 -3.3
F -1.6 2.0 -2.0
H 1.8 0.3 2.0
H 2.4 0.9 0.3
H 2.6 -0.7 0.6
H 0.3 2.1 0.5
H -1.2 1.2 0.3
H 0.7 -2.1 0.9
H 0.3 -1.4 -0.7
H -2.0 -0.9 0.0
H -1.6 -1.5 1.6
H -1.6 -3.1 -0.7

22
product, 30 kJ/mol relative to the reactant
C -0.1 0.0 1.2
O 0.0 0.2 2.4
N 2.8 0.5 0.7
C -0.4 1.2 0.3
C -0.0 -1.4 0.6
C -1.4 -1.9 0.3
O -1.4 -3.2 -0.3
O -0.4 0.8 -1.1
C -0.8 1.8 -1.9
F 0.0 2.8 -1.8
F -0.7 1.3 -3.2
F -2.0 2.2 -1.7
H 2.8 0.7 1.7
H 3.4 1.3 0.3
H 3.3 -0.3 0.6
H 0.4 1.9 0.5
H -1.4 1.6 0.6
H 0.5 -2.0 1.2
H 0.5 -1.3 -0.4
H -2.0 -1.2 -0.3
H -1.9 -2.0 1.3
H -1.1 -3.1 -1.2

Changing bonds at start, saddle and product (Å; atoms numbered as listed): C1-N3 1.45, 1.55, 2.99; O2-H13 0.96, 1.40, 2.84; N3-H13 2.26, 1.19, 1.01